Loss of ethylene, calculated barrier and reaction energy (gas phase, electronic energies; products apart; closed-shell steps only)

(barrier, reaction energy; kcal/mol)
CCC1(N)CCOCS1>>C=C.[NH3+][C-]1CCOCS1  88.7 ± 0.6  +88.5 ± 0.6
CCN(C#N)C(C)/C=C(\C)S>>C/C(S)=C\C(C)N=C=N.C=C  56.5 ± 0.8  +26.7 ± 0.8
CCO/N=C/OC=C=S>>C=C.O=NCOC=C=S  66.8 ± 0.6  +40.7 ± 0.6
CC/C=C(\N)C#CCCC>>C=C.C=C=C/C(N)=C/CC  58.5 ± 0.7  +25.9 ± 0.7
CCOC(=S)O/C(N)=C/C=O>>C=C.N/C(=C\C=O)OC(=O)S  50.5 ± 0.8  +12.3 ± 0.8
C=C(B(N)S)C(F)N(C)CC>>C=C.C=C(B(N)S)C(F)NC  76.2 ± 0.8  +21.3 ± 0.8
CCN(C#CNC)OC>>C=C.CNC=C=NOC  45.4 ± 0.7  +6.9 ± 0.7
CC=C=C(C#N)SCC>>C/C=C/C(=S)C#N.C=C  44.0 ± 0.6  +9.5 ± 0.6
CC=C=C(C#N)SCC>>C/C=C\C(=S)C#N.C=C  43.6 ± 0.6  +13.7 ± 0.6
CCC(C)(N=S)OCO>>C/C(=N\S)OCO.C=C  28.9 ± 2.1  +3.0 ± 2.1